[1,5] hydrogen shift, calculated barrier and reaction energy (gas phase, no zero-point energy; closed-shell steps only; machine-learned potential)

barrier, reaction energy in kcal/mol
- N=C1CN(O)OCC1OS → [NH2+]=C1CN(O)OCC1O[S-]: 55.3 ± 2.1, 39.9 ± 2.1
- C=NCOC1=C(O)CC(Cl)=N1 → C=NCOC1=NC(Cl)C=C1O: 35.7 ± 0.8, -7.0 ± 0.8
- CC1=CPCC=C1O → CC1=C(O)C=CPC1: 48.5 ± 0.6, 0.9 ± 0.6
- C=C(/C=C(/C)N)C(C)O → CC(=N)/C=C(\C)C(C)O: 32.4 ± 0.6, 0.0 ± 0.6
- NC(=O)/C=C\[C@@H]1C[C@@H]1CC(=O)O → N/C(O)=C/C=C1/CC1CC(=O)O: 42.3 ± 0.8, 28.1 ± 0.9
- NC1=C(/N=C/Cl)CCNN1S → N=C1/C(=N\CCl)CCNN1S: 35.0 ± 0.8, 3.6 ± 0.8
- C=NC1=CNCC1 → C/N=C1\C=NCC1: 88.5 ± 0.5, -9.2 ± 0.5
- C=C(Cl)C1=C(C)OC(C)CN1 → C=C1OC(C)CN/C1=C(/C)Cl: 39.8 ± 0.8, 1.5 ± 0.8
- NC[C@@H]1C[C@H]1/C=C\c1cccs1 → NCC1C/C1=C/C=C1\CC=CS1: 53.5 ± 0.9, 27.1 ± 0.8
- C[Si](C)(C=C=O)C1CNN1 → C[Si](C)(/C=C/[O-])C1C[NH+]=N1: 57.2 ± 2.1, 40.6 ± 2.1
- N/C=C(/N)C#CO → N=CC(N)=C=CO: 35.3 ± 0.5, -12.1 ± 0.5
- CCC(=C\O)/C(C)=C\O → CC/C(CO)=C(\C)C=O: 27.4 ± 0.4, -3.5 ± 0.4